Calculated reaction energies (electronic energies, gas phase; machine-learned potential, ±0.6 kcal/mol)

reaction, reaction energy (kcal/mol)
CN=C=NC1(O)NO1 >> CN=C=N/C(O)=[NH+]/[O-]  -9
CN=C=NC1(O)NO1 >> CN=C=NC(=O)NO  -25
CN=C=NC1(O)NO1 >> CN=C=NC(=O)ON  -23
CN=C=NC1(O)NO1 >> CN(C#N)NC(=O)O  -50